Computed reactions and their energies (electronic energies, gas phase; relative to separate molecules; products apart, ions in contact; closed-shell steps only; from a machine-learned potential)

CBN(C[CH3:1])N(C)/[CH:2]=[CH:3]\SN>>CBN1C[CH2:1][CH:2]([CH2:3]SN)N1C
broken C1–H4; formed C1–C2, C3–H4
energy change -68 ± 3 kJ/mol

---

CC(=O)[CH2:4][CH2:3][O:2]/C=[CH:1]\C#N>>CC(=O)[CH:4]=[CH2:3].N#C[CH2:1]C=[O:2]
broken O2–C3, C4–H5; formed C1–H5
energy change 53 ± 3 kJ/mol

CC(=O)[CH2:3][CH2:2][O:1]/C=C\C#N>>CC(=O)[CH:3]=[CH2:2].N#C/C=C\[OH:1]
broken O1–C2, C3–H4; formed O1–H4
energy change 55 ± 3 kJ/mol

N#C/[CH:1]=[CH:2]\OCCC([CH3:3])=[O:4]>>N#C[CH:1]1[CH2:2]OCCC(=[CH2:3])[O:4]1
broken C3–H5; formed C1–O4, C2–H5
energy change 60 ± 3 kJ/mol

CC(=O)CCO/C=[CH:1]\C#[N:2]>>CC(=O)CCOC=[C:1]=C=[NH:2]
broken C1–H3; formed N2–H3
energy change 150 ± 3 kJ/mol

---

CO[CH2:4][CH2:3][O:2]/C=[CH:1]/CO>>CO[CH:4]=[CH2:3].OC[CH2:1]C=[O:2]
broken O2–C3, C4–H5; formed C1–H5
energy change -1 ± 2 kJ/mol

COCCO/C=[CH:1]/[CH2:2][OH:3]>>COCCOC=[CH2:1].[CH2:2]=[O:3]
broken C1–C2, O3–H4; formed C1–H4
energy change 83 ± 2 kJ/mol

---

C=C=C([SH:1])[C:2](NCC)=[CH2:3]>>C=C=C1[S:1][C:2]1(NCC)[CH3:3]
broken S1–H4; formed S1–C2, C3–H4
energy change 22 ± 3 kJ/mol

C=C(NCC)C(=[C:1]=C)[SH:2]>>C=C(NCC)C([CH:1]=C)=[S:2]
broken S2–H3; formed C1–H3
energy change -76 ± 3 kJ/mol

C=[C:1]=C(C(=[CH2:3])[NH:4]CC)[SH:2]>>C=[C:1]1C([S-:2])=C([NH2+:4]CC)[CH2:3]1
broken S2–H5; formed C1–C3, N4–H5
energy change 60 ± 3 kJ/mol

C=C=C(S)C(=[CH2:1])[NH:2][CH2:3][CH3:4]>>C=C=C(S)C([CH3:1])=[NH:2].[CH2:3]=[CH2:4]
broken N2–C3, C4–H5; formed C1–H5
energy change 69 ± 3 kJ/mol

C=C=C(S)C(=[CH2:1])[NH:2]CC>>C=C=C(S)/C([CH3:1])=[N:2]\CC
broken N2–H3; formed C1–H3
energy change -5 ± 3 kJ/mol

---

N/C=C(/F)[C:4]#[N:3].N[NH:2]C(S)=[CH2:1]>>N/C=C(F)\[CH:4]=[N:3]\[CH2:1]/C(S)=[N:2]/N
broken N2–H5; formed C1–N3, H5–C4
energy change -88 ± 3 kJ/mol

---

C[B-]12CC([OH:1])C1(C[C:2]#[N:3])[NH2+]2>>C[B-]12CC3C1(C[C:2](=[NH:3])[O:1]3)[NH2+]2
broken O1–H4; formed O1–C2, N3–H4
energy change 29 ± 3 kJ/mol

C[B-]12[NH2+]C1(CC#N)[CH:2]([OH:3])[CH2:1]2>>C[B-]1([CH3:1])[NH2+]C1(CC#N)[CH:2]=[O:3]
broken C1–C2, O3–H4; formed C1–H4
energy change -64 ± 3 kJ/mol

---

CCCO/C=[CH:1]/S(C)(=O)=[O:2]>>CCCOC=[C:1]=S(C)(=O)[OH:2]
broken C1–H3; formed O2–H3
energy change 209 ± 3 kJ/mol

CCCO/C=C/S(=O)([CH3:1])=[O:2]>>CCCO/C=C/S(=O)(=[CH2:1])[OH:2]
broken C1–H3; formed O2–H3
energy change 200 ± 3 kJ/mol

---

CO[CH2:4][CH2:3][O:2]C=[CH2:1]>>C([CH3:1])=[O:2].CO[CH:4]=[CH2:3]
broken O2–C3, C4–H5; formed C1–H5
energy change 0 ± 1 kJ/mol

C[O:4][CH2:3]CO[CH:2]=[CH2:1]>>C[O:4][CH:2]1OC[CH2:3][CH2:1]1
broken C3–O4; formed C1–C3, C2–O4
energy change -110 ± 1 kJ/mol

C=[CH:1][O:2][CH2:3]COC>>C=[CH2:1].COC[CH:3]=[O:2]
broken C1–O2, C3–H4; formed C1–H4
energy change 40 ± 1 kJ/mol

---

O=C(C[OH:3])O[P:1](O)(O)=[O:2]>>O=C1C[O:3][P:1](O)(O)([OH:2])O1
broken O3–H4; formed P1–O3, O2–H4
energy change 7 ± 3 kJ/mol

O=[C:2]([CH2:1]O)[O:3]P(O)(O)=[O:4]>>O=[C:2]=[CH:1]O.OP(O)(=[O:3])[OH:4]
broken C1–H5, C2–O3; formed O4–H5
energy change 188 ± 3 kJ/mol

OP(OC([CH2:1]O)=[O:2])(=[O:3])[OH:4]>>OP(O/C(=[CH:1]/O)[OH:2])([OH:3])=[O:4]
broken C1–H5, O4–H6; formed O2–H6, O3–H5
energy change 90 ± 3 kJ/mol

O=P(O)(O)[O:3][C:2](=O)[CH2:1][OH:4]>>O=P(O)(O)[OH:3].[CH2:1]=[O:4].[O+]#[C-:2]
broken C1–C2, C2–O3, O4–H5; formed O3–H5
energy change 117 ± 3 kJ/mol

---

O=[N+](/C=C\O[CH2:1][Br:3])[O-:2]>>O=[N+]1C=CO[CH2:1][O:2]1.[Br-:3]
broken C1–Br3; formed C1–O2
energy change 162 ± 9 kJ/mol

O=[N+](/C=C\[O:1][CH2:2]Br)[O-:3]>>[O-]/[N+](=C/C=[O:1])[O:3][CH2:2]Br
broken O1–C2; formed C2–O3
energy change -4 ± 2 kJ/mol

[O-][N+:2](/[CH:1]=C\OCBr)=[O:3]>>O=[N:2][O:3]/[CH:1]=C\OCBr
broken C1–N2; formed C1–O3
energy change 1 ± 2 kJ/mol

---

C[O:1][CH2:2][CH:3](Cl)N=O>>C[OH:1].O=N[C:3](Cl)=[CH2:2]
broken O1–C2, C3–H4; formed O1–H4
energy change 55 ± 2 kJ/mol

COC[CH:1](Cl)N=[O:2]>>COC/[C:1](Cl)=N\[OH:2]
broken C1–H3; formed O2–H3
energy change -62 ± 2 kJ/mol

CO[CH2:1][CH:2](N=O)[Cl:3]>>CO/[CH:1]=[CH:2]/N=O.[ClH:3]
broken C1–H4, C2–Cl3; formed Cl3–H4
energy change 32 ± 2 kJ/mol

O=NC(Cl)[CH2:3][O:2][CH3:1]>>O=NC(Cl)[CH:3]=[O:2].[CH4:1]
broken C1–O2, C3–H4; formed C1–H4
energy change 20 ± 2 kJ/mol

---

O=[C:1]1[O:2]BCO[C:3]1=O>>O=[C:3]1OCB[O:2]1.[O+]#[C-:1]
broken C1–O2, C1–C3; formed O2–C3
energy change -24 ± 2 kJ/mol

O=C1O[BH:1][CH2:2]O[C:3]1=[O:4]>>O=C1O[BH:1][O:4][C:3]12O[CH2:2]2
broken B1–C2; formed B1–O4, C2–C3
energy change -55 ± 2 kJ/mol

O=C1O[CH2:4][BH:3][O:2][C:1]1=O>>O=C1O[CH2:4][C:1]1=O.[O:2]=[BH:3]
broken C1–O2, B3–C4; formed C1–C4
energy change 99 ± 2 kJ/mol

O=C1OB[CH2:1][O:2][C:3]1=O>>O=C(OB[CH:1]=[O:2])[CH:3]=O
broken C1–H4, O2–C3; formed C3–H4
energy change 112 ± 2 kJ/mol